OB(O)c1ccccc1 with 7 partners: lowest computed barriers found (gas phase, electronic energies; relative to separate molecules; machine-learned potential, ±3 kJ/mol)

formonitrile oxide: OB(O)[C@@]12C=CC=C[C@@H]1C=NO2, barrier 67 kJ/mol, ΔE -48 kJ/mol
hydrogen chloride: OB(O)C1(Cl)C=CCC=C1, barrier 181 kJ/mol, ΔE +70 kJ/mol
hydrogen bromide: OB(O)C1(Br)C=CC=CC1, barrier 158 kJ/mol, ΔE +51 kJ/mol
dimethylborane: CB(C)C1C=C(B(O)O)C=CC1, barrier 98 kJ/mol, ΔE +11 kJ/mol
methyl vinyl ether: CO[C@@H]1C[C@H]2C=C[C@@H]1C=C2B(O)O, barrier 166 kJ/mol, ΔE +14 kJ/mol
hydroxyborane: OBC1(B(O)O)C=CC=CC1, barrier 143 kJ/mol, ΔE +2 kJ/mol
phosphaethene: OB(O)[C@]12C=C[C@H](C=C1)CP2, barrier 81 kJ/mol, ΔE -20 kJ/mol